Calculated reaction path (gas phase, electronic energies; ±3 kJ/mol)

CCC(C)(C=O)OCF → CC/C(C)=C/O.O=CF

20
reactant, positions in Å
C -1.20 0.22 1.92
C 0.05 0.78 1.27
C 0.36 0.16 -0.09
C 0.56 -1.34 -0.03
C 1.60 0.86 -0.62
O 2.71 0.38 -0.65
O -0.73 0.56 -0.93
C -0.74 0.04 -2.21
F -1.36 -1.20 -2.23
H -1.43 0.77 2.84
H -1.08 -0.83 2.19
H -2.06 0.30 1.25
H -0.06 1.86 1.13
H 0.92 0.63 1.92
H 1.34 -1.57 0.70
H -0.36 -1.83 0.26
H 0.88 -1.74 -0.99
H 1.42 1.89 -0.97
H 0.26 -0.10 -2.61
H -1.34 0.70 -2.83

20
transition state, 227 kJ/mol above the reactant
C -1.26 0.28 1.94
C 0.05 0.84 1.40
C 0.60 0.11 0.21
C 0.57 -1.38 0.22
C 1.41 0.80 -0.68
O 1.78 0.25 -1.78
O -0.88 0.49 -1.19
C -0.62 0.03 -2.33
F -0.90 -1.31 -2.55
H -1.63 0.91 2.75
H -1.13 -0.73 2.33
H -2.01 0.25 1.16
H -0.07 1.89 1.13
H 0.82 0.80 2.18
H 1.11 -1.73 1.11
H -0.45 -1.75 0.28
H 1.04 -1.79 -0.67
H 1.51 1.88 -0.58
H 0.71 0.08 -2.40
H -0.91 0.62 -3.20

20
product, +1 kJ/mol relative to the reactant
C -0.96 0.60 2.02
C 0.48 0.84 1.56
C 0.79 0.13 0.27
C 0.70 -1.37 0.28
C 1.09 0.83 -0.82
O 1.33 0.33 -2.07
O -2.24 0.20 -1.62
C -1.54 -0.12 -2.52
F -1.09 -1.38 -2.65
H -1.16 1.15 2.95
H -1.14 -0.45 2.22
H -1.66 0.93 1.27
H 0.65 1.91 1.43
H 1.17 0.50 2.34
H 1.05 -1.77 1.23
H -0.32 -1.72 0.14
H 1.32 -1.84 -0.50
H 1.14 1.91 -0.81
H 1.31 -0.63 -2.03
H -1.18 0.49 -3.34

Bond lengths, start to saddle to product (Å; atoms in order): C3–O7 1.44, 2.07, 3.57; C8–H19 1.09, 1.33, 2.94; O6–H19 3.17, 1.24, 0.96